Easiest reactions found, calculated (gas phase, no zero-point energy; relative to separate molecules; ±2 kJ/mol)

**CC(=O)OC(=O)CCO.COO**

| product | barrier (kJ/mol) | reaction energy (kJ/mol) | kind |
|---|---|---|---|
| COOC(O)(CCO)OC(C)=O | 159 | -44 | addition |